Easiest reactions found, calculated (gas phase, no zero-point energy; relative to separate molecules; products apart, ions in contact; closed-shell steps only)

product, barrier, reaction energy (eV)

C=CC(C)C(N)=S
C=CC(C)C(=N)S	1.69 ± 0.02	+0.47 ± 0.02
C/C=C\C.N=C=S	2.34 ± 0.02	+0.70 ± 0.02
C/C=C/C.N=C=S	2.35 ± 0.02	+0.65 ± 0.02
CC1CCSC1=N	3.17 ± 0.09	-0.50 ± 0.02
C=CCC.N=C=S	3.89 ± 0.02	+0.76 ± 0.02

---

C=CN(C)C.FCS
CC(SCF)N(C)C	0.71 ± 0.02	-0.91 ± 0.03
C=C[N+](C)(C)CS.[F-]	2.49 ± 0.02	+0.86 ± 0.02
C[C@H]([C@@H](F)S)N(C)C	2.60 ± 0.03	-0.97 ± 0.02
CN(C)CCSCF	2.81 ± 0.03	-0.78 ± 0.02

---

CC1CN(CO)O1
C=NCO.CC=O	1.69 ± 0.09	-1.01 ± 0.02
C=O.CC1CNO1	3.36 ± 0.09	+1.05 ± 0.02

---

BC(=C)C(=S)C=C
C=C1BCCC1=S	0.83 ± 0.02	-1.13 ± 0.02
BC1=C(C=C)SC1	0.86 ± 0.02	-0.31 ± 0.02

---

CS.NCS
CSCS.N	2.83 ± 0.02	-0.31 ± 0.02

---

[N-]=[N+]=NCOC(F)(F)F
N#N.N=COC(F)(F)F	1.55 ± 0.09	-2.46 ± 0.03
N=N/N=C/OC(F)(F)F	2.53 ± 0.03	+0.45 ± 0.03
C=N/N=N\F.O=C(F)F	2.68 ± 0.03	+2.33 ± 0.03

---

N=C(S)/N=C/C=O
NC(=S)/N=C/C=O	1.27 ± 0.02	-0.55 ± 0.02
N=C([S-])/[NH+]=C/C=O	1.30 ± 0.02	+0.66 ± 0.02
O=CC1N=C(S)N1	1.62 ± 0.02	+0.57 ± 0.02
N/C(S)=N\C=C=O	2.57 ± 0.02	+0.06 ± 0.02
[C-]#[O+].[CH]NC(=N)S	2.79 ± 0.02	+1.77 ± 0.02
N=C(S)N=C=CO	3.25 ± 0.02	+1.05 ± 0.02

---

C1N[C@H]2C[C@@H]1O2.CC(=O)C#[PH2]
CC(=C=P)O[C@@H]1C[C@H](O)CN1	0.32 ± 0.03	-3.12 ± 0.03
CC(=O)C=P.CC1CN=CO1	1.44 ± 0.03	-3.51 ± 0.03